Computed reactions, easiest found (electronic energies, gas phase; reactants and products apart; closed-shell steps only; from a machine-learned potential)

# CN1ON=C1O.N=C/C(Br)=C\S
1. CN1ON(C(Br)(C=N)CS)C1=O; barrier 124 ± 4 kJ/mol, ΔE -129 ± 4 kJ/mol

---

# C=C/C(=C\F)OC
1. COC1=CCC1F; barrier 206 ± 2 kJ/mol, ΔE 10 ± 2 kJ/mol
2. C=O.CC=C=CF; barrier 273 ± 2 kJ/mol, ΔE 112 ± 2 kJ/mol
3. F/C=C1\CCCO1; barrier 438 ± 2 kJ/mol, ΔE -73 ± 2 kJ/mol

---

# [O-]/[O+]=C\CCl
1. OO/C=C/Cl; barrier 76 ± 1 kJ/mol, ΔE -86 ± 1 kJ/mol
2. ClCC1OO1; barrier 109 ± 2 kJ/mol, ΔE -100 ± 2 kJ/mol
3. C=COOCl; barrier 156 ± 2 kJ/mol, ΔE 65 ± 1 kJ/mol

---

# C1=C(Cc2ccccc2)CCC1
1. c1ccc(C[C@@H]2[C@@H]3CC[C@@H]32)cc1; barrier 351 ± 9 kJ/mol, ΔE 134 ± 2 kJ/mol
2. C1=CC/C(=C/C2=CCCC2)C=C1; barrier 374 ± 2 kJ/mol, ΔE 119 ± 2 kJ/mol

---

# CN1OC(O)(CF)CP1
1. CN(O)PCC(=O)CF; barrier 175 ± 3 kJ/mol, ΔE 32 ± 3 kJ/mol
2. C=NPCC(O)(O)CF; barrier 214 ± 3 kJ/mol, ΔE -110 ± 3 kJ/mol
3. CN1OC(CF)=CP1.O; barrier 283 ± 3 kJ/mol, ΔE 73 ± 3 kJ/mol
4. CN1O/C(=C/F)CP1.O; barrier 298 ± 3 kJ/mol, ΔE 93 ± 3 kJ/mol
5. CN(O)P/C=C(\O)CF; barrier 343 ± 3 kJ/mol, ΔE 60 ± 3 kJ/mol

---

# CSC1C=CCC1
1. C1=CCCC1.C=S; barrier 189 ± 2 kJ/mol, ΔE 118 ± 2 kJ/mol
2. C1C[C@@H]2C[C@H]1CS2; barrier 391 ± 2 kJ/mol, ΔE -62 ± 2 kJ/mol